Calculated reactions (gas phase, no zero-point energy; relative to separate molecules; closed-shell steps only; machine-learned potential, ±0.7 kcal/mol)

{
 "reactant": "C/N=c1\\ccoo1.C=CC(=S)ON",
 "reactions_kcal_mol": [
  {
   "product": "C=N[C@@]1([C@H](C)C(=S)ON)C=COO1",
   "barrier": 33.6,
   "type": "addition"
  },
  {
   "product": "C=NC1(CCC(=S)ON)C=COO1",
   "barrier": 39.4,
   "type": "addition"
  },
  {
   "product": "C=CC(=S)ONC1C/C(=N\\C)OO1",
   "barrier": 46.2,
   "type": "addition"
  }
 ]
}

* * *

{
 "reactant": "C/N=C/C(N)CC(C)=O",
 "reactions_kcal_mol": [
  {
   "product": "CN1C=C(N)CC1(C)O",
   "barrier": 41.8
  },
  {
   "product": "C/N=C/C(N)/C=C(/C)O",
   "barrier": 46.6
  },
  {
   "product": "CN[C@@H]1N[C@@H]1CC(C)=O",
   "barrier": 57.3
  },
  {
   "product": "C=N/C=C/CC(C)=O.N",
   "barrier": 79.5,
   "type": "loss of ammonia"
  },
  {
   "product": "C.C/N=C/C1CC(=O)N1",
   "barrier": 93.1,
   "type": "loss of methane"
  }
 ]
}

* * *

{
 "reactant": "C=C1CC(=N)C(=C)N1",
 "reactions_kcal_mol": [
  {
   "product": "C=C1N=C(C)CC1=N",
   "barrier": 67.0,
   "type": "[1,3] hydrogen shift"
  },
  {
   "product": "C=C1CC(=N)C(C)=N1",
   "barrier": 69.6,
   "type": "[1,3] hydrogen shift"
  },
  {
   "product": "C=C1CC(=[NH2+])C(=C)[N-]1",
   "barrier": 96.8,
   "type": "[1,4] hydrogen shift"
  },
  {
   "product": "C=C=NC(=C)C(C)=N",
   "barrier": 104.4
  }
 ]
}